Lowest calculated barriers found (gas phase, no zero-point energy; relative to separate molecules)

Start: CC(F)C(=N)S.CC1C=C1CN

| product | barrier (kcal/mol) | reaction energy (kcal/mol) | kind |
|---|---|---|---|
| C/C=C\[C@H](CN)SC(=N)[C@H](C)F | 37.4 ± 2.2 | -54.0 ± 0.8 |  |

* * *

Start: C=CO.N=CCC1CO1

| product | barrier (kcal/mol) | reaction energy (kcal/mol) | kind |
|---|---|---|---|
| N[C@H](CC=O)C[C@@H]1CO1 | 14.7 ± 0.6 | -27.7 ± 0.6 | addition |
| C[C@H](O)/N=C\C[C@@H]1CO1 | 54.9 ± 0.7 | -20.6 ± 0.6 | addition |